Calculated reactions, lowest barriers found (electronic energies, gas phase; products apart; closed-shell steps only; ±0.8 kcal/mol)

# C[C@@]1(N)ONC[C@@]12CCOC2

| product | reaction energy (kcal/mol) | barrier (kcal/mol) | kind |
|---|---|---|---|
| CC(=N)C1(CNO)CCOC1 | 10.9 | 48.7 |  |
| C=C(N)C1(CNO)CCOC1 | 13.6 | 52.9 |  |
| C=C1ONCC12CCOC2.N | 20.2 | 77.1 | loss of ammonia |
| CC(=N)ONCC1CCOC1 | 4.7 | 89.2 |  |
| C=C(N)ONCC1CCOC1 | 16.3 | 101.4 |  |